Isomers, calculated energies in kcal/mol (electronic energies, gas phase; best shapes found; from a machine-learned potential, ±0.3 kcal/mol)

| isomer | energy |
|---|---|
| C=C1C[C@@H]2OC[C@H]1O2 | 0.0 |
| C=C1C=COC1CO | 1.1 |
| O=C/C=C1/CC1CO | 20.1 |